Computed reactant, transition state and product (gas phase, electronic energies; ±1.8 kJ/mol)

C=S(=O)([O-])Cl.N → CS(N)(=O)=O.[Cl-]

Reactant (Å):
C 0.699 -1.218 -0.210
S 0.232 0.103 -1.025
O 0.943 1.297 -0.658
O -1.182 0.168 -1.270
Cl 0.944 -0.061 -3.196
H 0.172 -2.116 -0.498
H -1.834 0.870 1.536
H 1.764 -1.271 -0.039
N -1.032 0.802 2.152
H -0.449 1.585 1.880
H -0.524 -0.002 1.789

Transition state (Å), 180 kJ/mol above it:
C 0.526 -1.001 0.027
S 0.075 0.370 -0.970
O 0.848 1.538 -0.742
O -1.288 0.383 -1.367
Cl 1.025 -0.395 -2.804
H 0.071 -1.875 -0.428
H -1.862 0.725 1.829
H 1.611 -1.053 0.004
N -0.850 0.653 1.717
H -0.496 1.487 2.189
H 0.076 -0.675 1.008

Product (Å), at -106 kJ/mol:
C 0.494 -0.114 -0.784
S -0.460 0.887 0.287
O 0.368 1.920 0.840
O -1.697 1.231 -0.353
Cl 2.056 -2.612 -2.026
H -0.092 -0.956 -1.133
H -1.842 -0.238 1.603
H 0.798 0.506 -1.622
N -0.840 -0.145 1.527
H -0.417 0.171 2.387
H 1.367 -0.494 -0.265

Bond lengths, start to saddle to product (Å; atoms in order): S2–Cl5 2.29, 2.20, 4.89; N9–H11 1.02, 1.77, 2.86; C1–H11 2.64, 1.13, 1.08; S2–N9 3.49, 2.86, 1.66